Loss of fluoromethane, calculated barrier and reaction energy (gas phase, electronic energies; products apart; closed-shell steps only; ±3 kJ/mol)

barrier, reaction energy in kJ/mol
- CC(Br)(CN)N(F)CN → CF.NC/N=C(\Br)CN: 341, -86
- COCO[C@H](O)[C@@H](N)CF → CF.COCOC(O)C=N: 358, 98
- C[C@H](O)[C@](C)(S)CF → CC(=S)C(C)O.CF: 360, 84
- CC(Br)(CN)N(F)CN → CF.NC/N=C(/Br)CN: 377, -57
- CNN(C)C(C)(F)F → CF.CN/N=C(/C)F: 402, 82
- COC(C)(C)C(F)(Cl)Br → CF.CO/C(C)=C(/Cl)Br: 483, 116